O=S(=O)(Cl)CS with 10 partners: lowest computed barriers found (gas phase, no zero-point energy; reactants and products apart; ±0.6 kcal/mol)

| partner | products | barrier (kcal/mol) | reaction energy (kcal/mol) |
|---|---|---|---|
| formaldehyde oxide | O=S1(Cl)(CS)OCOO1 | 4 | -12 |
| methylamine | CNS(=O)(=O)CS.Cl | 19 | -11 |
| pyrrole | O=S(=O)(Cl)CSC1C=CCN1 | 27 | +1 |
| dimethylamine | C[NH+](C)S(=O)([O-])=CS.Cl | 31 | +19 |
| formic acid | O.O=CSCS(=O)(=O)Cl | 35 | +4 |
| phosphaethene | CPOS(=O)(Cl)=CS | 35 | +8 |
| hydrogen sulfide | O=S(O)(S)(Cl)CS | 43 | +39 |
| hydrogen bromide | Cl.O=S(=O)(Br)CS | 46 | -2 |
| imidazole | Cl.O=S(=O)(CS)n1ccnc1 | 46 | 0 |
| hydrogen cyanide | N=CSCS(=O)(=O)Cl | 49 | -8 |